Computed activation energies (gas phase, electronic energies; relative to separate molecules; closed-shell steps only; from a machine-learned potential)

reaction, barrier (kcal/mol)
CO[C@H](O)[C@@H](C)CCl -> CC(C=O)CCl.CO | 50 ± 1
CO[C@H](O)[C@@H](C)CCl -> CCCCl.COC=O | 85 ± 1
CO[C@H](O)[C@@H](C)CCl -> C.CC(CCl)C(=O)O | 97 ± 1
NOC(O)(O)CCC/C=C\O -> O=C(O)CCC/C=C\O.[NH3+][O-] | 19 ± 1
NOC(O)(O)CCC/C=C\O -> NO.O=C(O)CCC/C=C\O | 40 ± 1
NOC(O)(O)CCC/C=C\O -> NOC(=O)CCC/C=C\O.O | 40 ± 1
NOC(O)(O)CCC/C=C\O -> C=CC(O)(O)ON.C=CCO | 66 ± 1
NOC(O)(O)CCC/C=C\O -> NOC(O)(O)CCCCC=O | 70 ± 1
NOC(O)(O)CCC/C=C\O -> C=CC=O.CCC(O)(O)ON | 72 ± 1
NOC(O)(O)CCC/C=C\O -> CCC/C=C\O.NOC(=O)O | 87 ± 1
C=C1C(C)N1C.CC1=CC(N)N1 -> CC1=N[C@H](N)[C@H]1C[C@H]1[C@H](C)N1C | 34 ± 1
C=C(S)C1=NC1.NC1(Br)C=CC1 -> N[C@]1(Br)CC[C@H]1CC(=S)C1=NC1 | 25 ± 1
C=C(S)C1=NC1.NC1(Br)C=CC1 -> N[C@@]1(Br)C[C@H](CC(=S)C2=NC2)C1 | 27 ± 1
C1ONC2N=C2S1 -> C=O.N=CN=C=S | 12 ± 1
C1ONC2N=C2S1 -> N#CC1NOCS1 | 13 ± 1
C1ONC2N=C2S1 -> N=C1[C]NOCS1 | 35 ± 1
C1ONC2N=C2S1 -> [C-]#[N+]C1NOCS1 | 36 ± 1
C=CN1C[C@]1(C)[C@H](F)OC -> C=C(C/N=C\C)C(F)OC | 36 ± 1
C=CN1C[C@]1(C)[C@H](F)OC -> C=C[N+](=C)[C-](C)C(F)OC | 42 ± 1
C=CN1C[C@]1(C)[C@H](F)OC -> C/C=N\C/C(C)=C(/F)OC | 42 ± 1
C=CN1C[C@]1(C)[C@H](F)OC -> C=C/N=C(/C)CC(F)OC | 82 ± 2
COC(C=S)C(=O)F -> C=O.O=C(F)/C=C/S | 41 ± 1
COC(C=S)C(=O)F -> COC1(C(=O)F)CS1 | 48 ± 1
COC(C=S)C(=O)F -> CO[C@H]1C(=O)S[C@@H]1F | 52 ± 1
COC(C=S)C(=O)F -> CO/C(=C/S)C(=O)F | 54 ± 1
COC(C=S)C(=O)F -> COC(=C=O)C=S.F | 60 ± 1
COC(C=S)C(=O)F -> CO/C(=C\S)C(=O)F | 61 ± 1
COC(C=S)C(=O)F -> COC1=CSOC1F | 68 ± 2
C[C@H]1[C@H](F)[C@H](F)C2=NCN[C@@H]21 -> C=N[C@@H]1C(=N)[C@@H](C)[C@H](F)[C@@H]1F | 58 ± 1
C[C@H]1[C@H](F)[C@H](F)C2=NCN[C@@H]21 -> CC1=C[C@H](F)C2=NCN[C@H]12.F | 63 ± 1
C[C@H]1[C@H](F)[C@H](F)C2=NCN[C@@H]21 -> C[C@@H]1C2=C([N-]C[NH2+]2)[C@@H](F)[C@H]1F | 69 ± 1
C[C@H]1[C@H](F)[C@H](F)C2=NCN[C@@H]21 -> CC[C@H](F)[C@H](F)C1=NCN=C1 | 99 ± 1
C[C@H]1[C@H](F)[C@H](F)C2=NCN[C@@H]21 -> C[C@@H]1[C@H]2NCNC2=C(F)[C@H]1F | 105 ± 1